Easiest calculated reactions found for FC1=CC1, by partner (gas phase, no zero-point energy; reactants and products apart)

barrier and reaction energy in eV
hydrogen fluoride → FC1(F)CC1   1.70 ± 0.02   -1.99 ± 0.02
ammonia → F.NC1=CC1   1.33 ± 0.02   -0.63 ± 0.02
vinyl alcohol → O=CCC1(F)CC1   0.71 ± 0.02   -2.75 ± 0.02
acetic acid → CC(=O)OC1(F)CC1   0.81 ± 0.02   -2.00 ± 0.02
2-methoxybutadiene → COC1=CC[C@H]2C[C@@]2(F)C1   0.65 ± 0.03   -3.34 ± 0.03
dimethylamine → C[NH+](C)C1C[C-]1F   1.08 ± 0.02   +0.55 ± 0.02
methanol → COC1(F)CC1   1.53 ± 0.02   -2.29 ± 0.02
phenol → O=C1C=CC=CC1C1(F)CC1   0.95 ± 0.03   -1.59 ± 0.03
1,3-butadiene → F[C@]12CC=CC[C@H]1C2   0.68 ± 0.02   -3.34 ± 0.02
methylenetrimethylphosphorane → CP(C)(C)(F)CC1=CC1   0.33 ± 0.03   -2.39 ± 0.03
imidazole → F[C@]12C[C@H]1[C@@H]1C=N[C@H]2N1   0.77 ± 0.03   -1.31 ± 0.03
dimethylborane → CB(C)[C@H]1C[C@@H]1F   -0.08 ± 0.02   -2.93 ± 0.02
hydroxyborane → OB[C@H]1C[C@@H]1F   0.33 ± 0.02   -2.91 ± 0.02